Easiest reactions found, calculated (gas phase, no zero-point energy; products apart; closed-shell steps only; from a machine-learned potential)

CC(=O)N/C=C(\C)C#N

| product | barrier (kJ/mol) | reaction energy (kJ/mol) |
|---|---|---|
| C/C(C#N)=C\N=C(/C)O | 192 ± 3 | 43 ± 3 |
| C=C(C#N)C=N.CC=O | 301 ± 3 | 177 ± 3 |
| C/C(C#N)=C\N.C=C=O | 338 ± 3 | 159 ± 3 |
| C.C/C(C#N)=C\N=C=O | 357 ± 3 | 71 ± 3 |


C/C=C/Cl

| product | barrier (kJ/mol) | reaction energy (kJ/mol) |
|---|---|---|
| C#CC.Cl | 314 ± 1 | 120 ± 1 |


CC#C/C=C(\C)B(O)O

| product | barrier (kJ/mol) | reaction energy (kJ/mol) |
|---|---|---|
| C=C(C=C=CC)B(O)O | 208 ± 3 | -3 ± 3 |
| CC#C/C=C\CB(O)O | 298 ± 9 | 1 ± 3 |


C=C/C(C)=C\C#CC

| product | barrier (kJ/mol) | reaction energy (kJ/mol) |
|---|---|---|
| CC1=C=CC(C)=CC1 | 166 ± 1 | 58 ± 1 |


COC(=O)/C(C)=C/SC

| product | barrier (kJ/mol) | reaction energy (kJ/mol) |
|---|---|---|
| COC(=O)C(C)[C]SC | 292 ± 3 | 205 ± 3 |
| CO/C(O)=C(\C)C1CS1 | 306 ± 3 | 107 ± 3 |


C/C(=C/B(O)O)CO

| product | barrier (kJ/mol) | reaction energy (kJ/mol) |
|---|---|---|
| CC1=CB(O)OC1.O | 116 ± 2 | 16 ± 2 |
| C=C(C)CO.O=BO | 214 ± 2 | 121 ± 2 |
| C=C(C)C(O)B(O)O | 235 ± 2 | 4 ± 2 |
| CC1(CB(O)O)CO1 | 268 ± 2 | 45 ± 2 |
| C[C@]1(O)C[C@H]1B(O)O | 316 ± 9 | 8 ± 2 |
| C/C(C=O)=C/B(O)O.[H][H] | 390 ± 2 | 109 ± 2 |


C/C(=C\C(=O)O)CCO

| product | barrier (kJ/mol) | reaction energy (kJ/mol) |
|---|---|---|
| C=C(C=C(O)O)CCO | 173 ± 2 | 104 ± 2 |
| C=C(C=C=O)CCO.O | 265 ± 2 | 146 ± 2 |
| CC1(CC(=O)O)CCO1 | 266 ± 2 | 26 ± 2 |
| C=C/C(C)=C/C(=O)O.O | 272 ± 2 | 32 ± 2 |
| C=C(C)CCO.O=C=O | 280 ± 2 | -19 ± 2 |
| CC(=C=C(O)O)CCO | 329 ± 2 | 172 ± 2 |
| C[C@H]1CCO[C@@H]1C(=O)O | 338 ± 2 | -26 ± 2 |
| C=O.CC(C)=CC(=O)O | 380 ± 2 | 71 ± 2 |


C=C(C)c1ccco1

| product | barrier (kJ/mol) | reaction energy (kJ/mol) |
|---|---|---|
| CC1=C2OC=CC2C1 | 258 ± 1 | 186 ± 1 |
| C=C(C)C#CCC=O | 379 ± 2 | 144 ± 1 |
| C=C1CC12C=CCO2 | 388 ± 2 | 198 ± 1 |
| C=C(C)C=C=CC=O | 388 ± 1 | 122 ± 1 |
| CC1=CC12C=CCO2 | 425 ± 1 | 209 ± 1 |
| CC1=C2C=CC(C1)O2 | 479 ± 9 | 305 ± 1 |